Calculated reaction energies (gas phase, no zero-point energy; reactants and products apart; closed-shell steps only; from a machine-learned potential, ±0.6 kcal/mol)

reaction, reaction energy (kcal/mol)
C=C(C)N1C=C1.C=C(F)PC >> C=C(C)N1CC1C/C(F)=P\C  -68
C=C(C)N1C=C1.C=C(F)PC >> C/P=C(/F)CCC(C)N1C=C1  -23
CC(=C/N)/N=C/CF >> C[C-](C=N)/[NH+]=C/CF  +18
CC(=C/N)/N=C/CF >> C/C(C=N)=N/CCF  +5
CC(=C/N)/N=C/CF >> CC1=N[C@H](CF)[C@@H]1N  +8
CC(=C/N)/N=C/CF >> C=C=N/C(C)=C\N.F  +17
CSN1NC(OCN)C1=O >> CSN=C=O.N=COCN  -23
CSN1NC(OCN)C1=O >> CSN1N[C@H]2OCN[C@]21O  +3
CSN1NC(OCN)C1=O >> C=S.NCOC1NNC1=O  +20
C=C[C@H](CN)[C@@H](C)S >> C/C=C/CN.CC=S  +21
C=C[C@H](CN)[C@@H](C)S >> C[C@H]1S[C@@H](C)[C@@H]1CN  -7
C=C[C@H](CN)[C@@H](C)S >> C[C@H]1SCC[C@@H]1CN  -19
C=C[C@H](CN)[C@@H](C)S >> C[C@@H](S)[C@@H]1CCNC1  -10
C=C[C@H](CN)[C@@H](C)S >> C=CC(=C)C(C)S.N  +11
C=C[C@H](CN)[C@@H](C)S >> C=CCCN.CC=S  +23
C=C[C@H](CN)[C@@H](C)S >> C.C=CC(C=S)CN  +21
C=C[C@H](CN)[C@@H](C)S >> C=CCC(C)S.C=N  +22
CC1=CCC(C)=C(N=O)C1C >> CC1=C(N=O)[C@]2(C)C[C@@H]2[C@@H]1C  +13
CC1=CCC(C)=C(N=O)C1C >> C.Cc1ccc(C)c(N=O)c1  -9
C=C(O)C(=N)C(O)Cl >> C=C(O)C(=N)C=O.Cl  +14
C=C(O)C(=N)C(O)Cl >> CC(O)=C=N.O=CCl  +32
C=C(O)C(=N)C(O)Cl >> C=C=O.N=CC(O)Cl  +25
C1=CNC=NC1 >> C#N.C=CC=N  +25
C1=CNC=NC1 >> C1=C[NH2+]C=N[CH-]1  +49
C1=CNC=NC1 >> C1=NCC2CN12  +20
C1=CNC=NC1 >> C1=NCN2CC12  +22
C1=CNC=NC1 >> C#C.C=NC=N  +61
C1=CNC=NC1 >> C1=CN=CNC1  +1
CC1=CC(CO)CO1 >> C=O.CC1C=CCO1  +27
CC1=CC(CO)CO1 >> C[C@@]12C[C@@H](CO1)CO2  -8
CC1=CC(CO)CO1 >> CC(=O)/C=C(\C)CO  -2
CC1=CC(CO)CO1 >> C=C1C=C(C)OC1.O  +7
CC1=CC(CO)CO1 >> CC(=O)/C=C\CCO  0
CC1=CC(CO)CO1 >> C[C@H]1OC[C@@H]2CO[C@@H]21  +14
CC1=CC(CO)CO1 >> C=O.CC1=CCCO1  +21